Easiest reactions found, calculated (electronic energies, gas phase; products apart; closed-shell steps only; from a machine-learned potential)

reactant: ClC1CC=NO1
product: Cl.c1cnoc1
barrier: 39 ± 1 kcal/mol
reaction energy: -1 ± 1 kcal/mol

reactant: ClC1CC=NO1
product: O=CC/C=N\Cl
barrier: 59 ± 2 kcal/mol
reaction energy: 0 ± 1 kcal/mol

reactant: ClC1CC=NO1
product: C=C=N.O=CCl
barrier: 67 ± 1 kcal/mol
reaction energy: 3 ± 1 kcal/mol

reactant: ClC1CC=NO1
product: [C-]#[N+]OC(C)Cl
barrier: 85 ± 1 kcal/mol
reaction energy: 41 ± 1 kcal/mol

reactant: ClC1CC=NO1
product: O=N/C=C\CCl
barrier: 91 ± 1 kcal/mol
reaction energy: 28 ± 2 kcal/mol

* * *

reactant: CC1(C#CCl)CCO1
product: C=C(C)C#CCl.C=O
barrier: 54 ± 2 kcal/mol
reaction energy: 9 ± 1 kcal/mol

reactant: CC1(C#CCl)CCO1
product: CC1=C=C(Cl)OCC1
barrier: 54 ± 1 kcal/mol
reaction energy: -6 ± 1 kcal/mol

reactant: CC1(C#CCl)CCO1
product: CC(=C=CCl)CC=O
barrier: 58 ± 1 kcal/mol
reaction energy: -25 ± 1 kcal/mol

reactant: CC1(C#CCl)CCO1
product: C=C.CC(=O)C#CCl
barrier: 65 ± 1 kcal/mol
reaction energy: 5 ± 1 kcal/mol

* * *

reactant: C=C1N2OC(=S)CCP12
product: C=C1[N+]#P1CCC(=O)[S-]
barrier: 10 ± 2 kcal/mol
reaction energy: -1 ± 2 kcal/mol

reactant: C=C1N2OC(=S)CCP12
product: O=C1CCP2N=C2CS1
barrier: 12 ± 1 kcal/mol
reaction energy: -59 ± 1 kcal/mol

reactant: C=C1N2OC(=S)CCP12
product: [S-]C12CCP3C(=[N+]3O1)C2
barrier: 31 ± 1 kcal/mol
reaction energy: 27 ± 2 kcal/mol

* * *

reactant: C=C=C/C=C\N
product: C=C/C=C\C=N
barrier: 25 ± 1 kcal/mol
reaction energy: -13 ± 1 kcal/mol

reactant: C=C=C/C=C\N
product: C=C1C=CC1N
barrier: 51 ± 1 kcal/mol
reaction energy: 3 ± 1 kcal/mol

reactant: C=C=C/C=C\N
product: CC1=CC1C=N
barrier: 53 ± 1 kcal/mol
reaction energy: 17 ± 1 kcal/mol

reactant: C=C=C/C=C\N
product: Cc1ccc[nH]1
barrier: 56 ± 1 kcal/mol
reaction energy: -45 ± 1 kcal/mol

reactant: C=C=C/C=C\N
product: C#C/C=C\CN
barrier: 59 ± 1 kcal/mol
reaction energy: 8 ± 1 kcal/mol

* * *

reactant: C=C1C(C)OCON1C
product: C/N=C(\C)C(C)OC=O
barrier: 42 ± 1 kcal/mol
reaction energy: -49 ± 1 kcal/mol

reactant: C=C1C(C)OCON1C
product: C=NC(=C)C(C)OCO
barrier: 61 ± 1 kcal/mol
reaction energy: -23 ± 1 kcal/mol

reactant: C=C1C(C)OCON1C
product: C=C=NC.C=O.CC=O
barrier: 69 ± 2 kcal/mol
reaction energy: 14 ± 1 kcal/mol

* * *

reactant: C=CC(O)(C#CC)OC=S
product: C=CC(=O)C#CC.O=CS
barrier: 14 ± 1 kcal/mol
reaction energy: 1 ± 1 kcal/mol

reactant: C=CC(O)(C#CC)OC=S
product: CC#C/C(O)=C\CSC=O
barrier: 25 ± 1 kcal/mol
reaction energy: -15 ± 1 kcal/mol

reactant: C=CC(O)(C#CC)OC=S
product: C=CC(O)=C=C(C)SC=O
barrier: 28 ± 1 kcal/mol
reaction energy: -15 ± 1 kcal/mol

reactant: C=CC(O)(C#CC)OC=S
product: C=CC(O)=C=CC.O=C=S
barrier: 36 ± 1 kcal/mol
reaction energy: -23 ± 1 kcal/mol

reactant: C=CC(O)(C#CC)OC=S
product: CC#C/C(O)=C/C.O=C=S
barrier: 37 ± 1 kcal/mol
reaction energy: -27 ± 1 kcal/mol